Calculated barriers (gas phase, electronic energies; relative to separate molecules; closed-shell steps only; machine-learned potential)

COC/N=[CH:1]\[Cl:2].S[C@H]1[C@@H]2[BH:3][C@@H:4]21>>COC/N=[CH:1]\[C@H:4]1[C@@H]([BH:3][Cl:2])[C@@H]1S
broken C1–Cl2, B3–C4; formed C1–C4, Cl2–B3
Ea = 14 ± 1 kcal/mol

B1[C@@H]2[C@H]1[C@H]2[SH:3].COC/N=[CH:1]\[Cl:2]>>COC/N=[CH:1]\[S:3][C@H]1[C@@H]2B[C@@H]21.[ClH:2]
broken C1–Cl2, S3–H4; formed C1–S3, Cl2–H4
Ea = 31 ± 1 kcal/mol

---

CC1CC(=[C:1]=O)N=[CH:2]S1>>C[C@@H]1CC2=N[C@H:2](S1)[C:1]2=O
formed C1–C2
Ea = 58 ± 1 kcal/mol

C[CH:1]1C[C:2](=[C:3]=O)N=C[S:4]1>>C[C@H:1]1C[C@@:2]12N=C[S:4][C:3]2=O
broken C1–S4; formed C1–C2, C3–S4
Ea = 62 ± 1 kcal/mol

O=C=C1C[CH:2]([CH3:1])[S:4]C=[N:3]1>>O=C=C(C[CH:2]=[CH2:1])[NH:3]C=[S:4]
broken C1–H5, C2–S4; formed N3–H5
Ea = 68 ± 1 kcal/mol

C[CH:1]1[CH2:2]C(=C=O)N=C[S:3]1>>C/[CH:1]=[CH:2]/C(=C=O)/N=C\[SH:3]
broken C1–S3, C2–H4; formed S3–H4
Ea = 72 ± 2 kcal/mol

C[CH:1]1[CH2:2][C:3](=C=O)N=C[S:4]1>>C[CH:1]=[CH2:2].O=C=[C:3]=NC=[S:4]
broken C1–S4, C2–C3
Ea = 76 ± 1 kcal/mol

C[CH:1]1[CH2:2]C(=C=O)[N:3]=C[S:4]1>>C/[CH:1]=[CH:2]/C(=C=O)[NH:3]C=[S:4]
broken C1–S4, C2–H5; formed N3–H5
Ea = 89 ± 1 kcal/mol